Substituent effects on [R]CC=C=O, computed (electronic energies, gas phase; closed-shell steps only; lowest routes found; ±1.8 kJ/mol)

R = silyl: O=C=CC[SiH3] → OC#CC[SiH3]

barrier relative to R = H, reaction energy (kJ/mol)
- trimethylsilyl  -14  115
- silyl  -10  117
- dimethylphosphino  -5  119
- H  0  121
- ethyl  0  123
- cyclobutyl  0  124
- methyl  0  124
- cyanomethyl  3  124
- fluoromethyl  3  124
- difluoromethyl  4  123
- oxiranyl  4  126
- dihydroxyboryl  6  114
- methoxymethyl  6  126
- dimethylamino  7  131
- methoxy  10  133
- trifluoromethyl  10  128
- bromo  12  132
- chloro  13  133
- fluoro  15  136
- trifluoromethoxy  16  135
(R = H: 378 kJ/mol)